Computed reactions and their energies (gas phase, electronic energies; relative to separate molecules; products apart, ions in contact; closed-shell steps only; ±0.6 kcal/mol)

CNC.NC(=O)C1CO1
→ CN(C)[C@](N)(O)[C@H]1CO1: reaction energy +3 kcal/mol
→ CN(C)CC(O)C(N)=O: reaction energy -37 kcal/mol
→ C=C([O-])C(N)=O.C[NH2+]C: reaction energy -7 kcal/mol
→ CN(C)COCC(N)=O: reaction energy -26 kcal/mol
CC#CC#CC1=CC1
→ CC#CC#CC#CC: reaction energy -25 kcal/mol
→ CC1=C=C=C=C2CC12: reaction energy +48 kcal/mol
→ C=C=C=C=CC1=CC1: reaction energy +10 kcal/mol
→ CC#CC=C=C1C=C1: reaction energy +13 kcal/mol
N#Cc1ccc([C@H]2O[C@@H]2OC(F)(F)F)cc1
→ N#Cc1ccc(CC(=O)OC(F)(F)F)cc1: reaction energy -33 kcal/mol
C=C1[C@@H](C)CCC[C@H]1O
→ C[C@H]1CCC[C@H]2O[C@@]12C: reaction energy +7 kcal/mol
→ C=CCC(O)/C(C)=C\C: reaction energy +21 kcal/mol
→ C[C@H]1CCCC(=O)[C@H]1C: reaction energy -14 kcal/mol
→ C=CC(C)CCCC=O: reaction energy +15 kcal/mol
→ C=C(C=O)C(C)CCC: reaction energy +9 kcal/mol
CSCC(S)C(C)C
→ CSCC=C(C)C.S: reaction energy +19 kcal/mol
→ CC(C)C=S.CSC: reaction energy +22 kcal/mol
→ CCC.CSCC=S: reaction energy +22 kcal/mol
→ C.CC(C)C(=S)CS: reaction energy +13 kcal/mol
→ CSC(S)CC(C)C: reaction energy -1 kcal/mol
C#CC[C@H]1O[C@H]1CF
→ C=C=CC(C=O)CF: reaction energy -21 kcal/mol
→ C#C/C=C\C(O)CF: reaction energy -14 kcal/mol
→ C#CC[CH-]/[O+]=C/CF: reaction energy +42 kcal/mol
→ FC[C@@H]1OC=C2C[C@@H]21: reaction energy +7 kcal/mol
→ C=C=CO/C=C\CF: reaction energy -2 kcal/mol
→ C#CCC(O)/C=C/F: reaction energy -12 kcal/mol
C=NC=C=NS.CNc1ncoc1Br
→ C/N=C1\N=COC1(Br)CNC=C=NS: reaction energy -23 kcal/mol
CC(=O)N[C@H]1O[C@@H]1P(C)C
→ CC(=O)/N=C/C(O)P(C)C: reaction energy -7 kcal/mol
→ CC(=O)OC(C=N)P(C)C: reaction energy -11 kcal/mol
→ C/C(O)=N\[C@H]1O[C@@H]1P(C)C: reaction energy +12 kcal/mol
→ CC(=O)/N=C\C(O)P(C)C: reaction energy -3 kcal/mol
→ C=C(O)N[C@H]1O[C@@H]1P(C)C: reaction energy +24 kcal/mol
→ CC(=N)O.CP(C)#CC=O: reaction energy +51 kcal/mol
ClCC1CO1.S
→ OC(CS)CCl: reaction energy -35 kcal/mol
→ SCOCCCl: reaction energy -23 kcal/mol
C=CO.FCC1CO1
→ C=CO.OC/C=C\F: reaction energy -11 kcal/mol
→ O[C@H]1C[C@@H](CF)CO1: reaction energy -53 kcal/mol
→ O/C=C/CC(O)CF: reaction energy -38 kcal/mol
→ O[C@H]1CC[C@@H](CF)O1: reaction energy -54 kcal/mol
→ C[C@H](O)[C@H](F)[C@@H]1CO1: reaction energy -26 kcal/mol
→ C[C@H](O)[C@@H](F)[C@H]1CO1: reaction energy -27 kcal/mol
→ C[C@H](O)[C@@H]1O[C@@H]1CF: reaction energy -26 kcal/mol
CC(N)C(=O)C(=O)F
→ CC(N)C(=O)F.[C-]#[O+]: reaction energy -3 kcal/mol
→ CC=N.O=C=C(O)F: reaction energy +63 kcal/mol
→ CC(=[NH2+])/C([O-])=C(\O)F: reaction energy +33 kcal/mol
→ N[C@H]1C[C@]1(O)C(=O)F: reaction energy +12 kcal/mol
C[Si](C)(C)[C@H]1O[C@@H]1C#N
→ C[Si](C)(C)[O+]1[CH-]C1C#N: reaction energy +41 kcal/mol
→ C[Si](C)(C)O/C=C\C#N: reaction energy -47 kcal/mol
→ C[Si](C)(C)O/C=C/C#N: reaction energy -47 kcal/mol